Calculated reaction path (gas phase, no zero-point energy; machine-learned potential, ±2 kJ/mol)

SCC1OCCCS1 → OCCCS/C=C/S

Reactant (Å):
S -1.172 -1.125 3.093
C -0.309 0.122 2.102
C -0.785 0.189 0.659
O -0.515 -0.983 -0.069
C 0.804 -1.052 -0.595
C 0.906 -0.221 -1.873
C 0.003 1.009 -1.786
S -0.014 1.674 -0.103
H -2.304 -0.432 3.250
H -0.405 1.099 2.573
H 0.744 -0.151 2.127
H -1.868 0.304 0.625
H 1.527 -0.704 0.144
H 0.995 -2.105 -0.787
H 0.605 -0.818 -2.735
H 1.944 0.082 -2.020
H 0.347 1.811 -2.436
H -1.021 0.763 -2.063

Transition state (Å), 261 kJ/mol above it:
S -1.757 -0.719 3.195
C -0.526 -0.022 2.125
C -0.883 0.296 0.780
O 0.020 -1.231 0.099
C 1.220 -0.885 -0.562
C 0.905 -0.152 -1.861
C -0.169 0.930 -1.698
S -0.155 1.653 -0.032
H -2.434 0.396 3.510
H 0.226 0.605 2.589
H 0.053 -1.039 1.343
H -1.837 -0.041 0.393
H 1.832 -0.247 0.086
H 1.787 -1.793 -0.767
H 0.563 -0.867 -2.608
H 1.827 0.299 -2.232
H -0.022 1.750 -2.395
H -1.167 0.527 -1.859

Product (Å), at 32 kJ/mol:
S -1.452 -0.132 3.398
C -0.680 0.959 2.253
C -0.912 0.850 0.942
O -0.236 -1.932 -0.656
C 1.006 -1.236 -0.621
C 1.002 -0.232 -1.752
C -0.151 0.761 -1.689
S -0.130 1.862 -0.252
H -1.762 0.781 4.325
H 0.053 1.654 2.642
H -0.259 -2.551 0.075
H -1.630 0.133 0.561
H 1.133 -0.724 0.336
H 1.839 -1.931 -0.754
H 0.935 -0.773 -2.699
H 1.951 0.305 -1.743
H -0.118 1.425 -2.551
H -1.108 0.244 -1.705

Changing bonds at start, saddle and product (Å; atoms numbered as listed): C2–H11 1.09, 1.41, 4.15; C3–O4 1.41, 1.90, 3.28; O4–H11 2.67, 1.26, 0.96


CC1(O)OC=C1Cl → C/C(O)=C(/Cl)C=O (ring opening)

Reactant (Å):
C -0.668 0.006 1.338
C -0.391 0.070 -0.133
O -1.536 -0.214 -0.827
O 0.176 1.409 -0.508
C 1.339 0.747 -0.871
C 0.928 -0.498 -0.627
Cl 1.568 -2.066 -0.675
H -1.527 0.632 1.567
H 0.199 0.351 1.892
H -0.893 -1.022 1.616
H -1.329 -0.219 -1.766
H 2.219 1.276 -1.196

Transition state (Å), 65 kJ/mol above it:
C -1.415 0.049 0.386
C 0.068 -0.055 0.467
O 0.479 -0.378 1.673
O 0.181 -1.335 -1.159
C 0.904 -0.326 -1.523
C 0.995 0.545 -0.479
Cl 2.069 1.833 -0.089
H -1.716 0.898 1.003
H -1.728 0.207 -0.638
H -1.875 -0.850 0.786
H 1.444 -0.334 1.699
H 1.287 -0.228 -2.534

Product (Å), at -113 kJ/mol:
C -1.313 -0.439 0.566
C 0.045 0.161 0.628
O 0.360 0.587 1.858
O -0.287 -0.727 -2.224
C 0.689 -0.148 -1.801
C 0.900 0.279 -0.413
Cl 2.452 1.022 -0.121
H -2.006 0.217 1.091
H -1.628 -0.595 -0.457
H -1.301 -1.396 1.087
H 1.255 0.952 1.843
H 1.530 0.109 -2.465

Bond lengths, start to saddle to product (Å; atoms in order): C2–O4 1.50, 2.07, 3.01


C#CCC(C=C)OC#N → C#C/C=C\C=C.N=C=O (loss of isocyanic acid)

Reactant (Å):
C 1.688 0.461 -1.401
C 0.656 1.159 -0.937
C -0.087 0.857 0.321
O -1.507 1.008 -0.028
C -2.294 0.990 0.993
N -3.010 0.975 1.907
C 0.151 -0.508 0.952
C -0.203 -1.628 0.086
C -0.521 -2.551 -0.619
H 2.050 -0.432 -0.912
H 2.198 0.770 -2.301
H 0.310 2.041 -1.460
H 0.126 1.625 1.068
H 1.202 -0.565 1.241
H -0.430 -0.565 1.873
H -0.808 -3.364 -1.239

Transition state (Å), 132 kJ/mol above it:
C 0.928 0.115 -1.978
C 0.685 1.081 -1.079
C 0.474 0.884 0.338
O -1.414 2.029 0.279
C -2.066 1.285 0.977
N -2.463 0.399 1.673
C 0.155 -0.310 1.053
C 0.104 -1.610 0.416
C 0.019 -2.728 -0.026
H 0.959 -0.928 -1.708
H 1.116 0.380 -3.007
H 0.681 2.115 -1.396
H 0.759 1.717 0.964
H 0.636 -0.339 2.029
H -0.998 -0.116 1.435
H -0.057 -3.708 -0.429

Product (Å), at -75 kJ/mol:
C 0.769 0.037 -1.808
C 0.827 1.006 -0.887
C 1.166 0.835 0.523
O -2.112 2.422 -0.088
C -2.244 1.283 0.131
N -2.530 0.131 0.374
C 0.974 -0.251 1.299
C 0.357 -1.466 0.889
C -0.192 -2.504 0.601
H 0.992 -0.992 -1.570
H 0.513 0.271 -2.830
H 0.627 2.027 -1.192
H 1.594 1.701 1.011
H 1.279 -0.208 2.336
H -1.842 -0.606 0.422
H -0.661 -3.419 0.331

Bond lengths, start to saddle to product (Å; atoms in order): C3–O4 1.47, 2.21, 3.69; C7–H15 1.09, 1.23, 2.97; N6–H15 3.00, 1.57, 1.01